Calculated reactions, lowest barriers found (gas phase, electronic energies; relative to separate molecules; machine-learned potential, ±0.04 eV)

C=C=C1CNO1.O=CC1(F)CC1
- C=C=C1CN(C(O)C2(F)CC2)O1: activation energy 1.02 eV   ΔE -0.78 eV  (addition)
- C#C[C@@]1([C@@H](O)C2(F)CC2)CNO1: activation energy 1.31 eV   ΔE -0.69 eV  (addition)